Calculated reactions, lowest barriers found (electronic energies, gas phase; reactants and products apart; closed-shell steps only)

# CCC12CN(C1)O2

| product | barrier (kJ/mol) | reaction energy (kJ/mol) | kind |
|---|---|---|---|
| C=NCC(=O)CC | 94 ± 9 | -321 ± 2 |  |

---

# CO/C(F)=N/O.[SiH3]C1C=CN1

| product | barrier (kJ/mol) | reaction energy (kJ/mol) | kind |
|---|---|---|---|
| CO[C@@](F)(N=O)[C@@H]1C[C@@H]([SiH3])N1 | 110 ± 3 | -48 ± 3 | addition |
| CO[C@@](F)(N=O)[C@H]1C[C@@H]([SiH3])N1 | 119 ± 3 | -47 ± 3 | addition |
| CO[C@@](F)(N=O)[C@@H]1CN[C@H]1[SiH3] | 133 ± 9 | -49 ± 3 | addition |

---

# C=C(C)[C@@H](O)[C@H]1CO1

| product | barrier (kJ/mol) | reaction energy (kJ/mol) | kind |
|---|---|---|---|
| C=C(C)/C(O)=C\CO | 273 ± 1 | -58 ± 1 |  |
| CC1(C)O[C@H]1[C@H]1CO1 | 281 ± 1 | 35 ± 1 |  |
| C=C(C)/C=C1\CO1.O | 348 ± 1 | 70 ± 1 | loss of water |

---

# CP(N)C(N)C=O

| product | barrier (kJ/mol) | reaction energy (kJ/mol) | kind |
|---|---|---|---|
| CP(N)O/C=C/N | 181 ± 2 | -19 ± 2 | [1,3] shift of a group |
| CP1N[C@@H](O)[C@@H]1N | 210 ± 2 | 46 ± 2 |  |
| CPN.N=CC=O | 265 ± 2 | 113 ± 2 |  |
| CP(N)/C(N)=C\O | 275 ± 2 | 25 ± 2 | [1,3] hydrogen shift |
| CP=N.NCC=O | 383 ± 2 | 134 ± 2 |  |